Calculated barriers (gas phase, no zero-point energy; relative to separate molecules; closed-shell steps only; machine-learned potential)

reaction, barrier (kJ/mol)
FC1=CPC1.N/C=N\C=O>>N[C@H]1N=CO[C@@]2(F)CP[C@@H]12,121 ± 3
FC1=CPC1.N/C=N\C=O>>N[C@H]1N=CO[C@]2(F)CP[C@H]12,130 ± 3
FC1=CPC1.N/C=N\C=O>>N/C=N\COC1(F)C=PC1,141 ± 3
FC1=CPC1.N/C=N\C=O>>NC/N=C\OP12=CC1(F)C2,145 ± 3
FC1=CPC1.N/C=N\C=O>>NC(/N=C\O)P1C=C(F)C1,145 ± 3
FC1=CPC1.N/C=N\C=O>>N[C@H]1N=CO[C@@H]2PC[C@]12F,149 ± 3
FC1=CPC1.N/C=N\C=O>>N[C@H]1N=CO[C@H]2PC[C@@]12F,152 ± 3
FC1=CPC1.N/C=N\C=O>>NC(NC=O)P1C=C(F)C1,155 ± 9
FC1=CPC1.N/C=N\C=O>>NC(/N=C\O)C1=C(F)CP1,169 ± 3
FC1=CPC1.N/C=N\C=O>>N[C@H](N=C=O)[C@@H]1PC[C@H]1F,172 ± 3
FC1=CPC1.N/C=N\C=O>>NCN(C=O)P12=CC1(F)C2,194 ± 3
CCC(CC)C(C)(C)O>>C=C(C)C(CC)CC.O,280 ± 2
CCC(CC)C(C)(C)O>>CCC(CC)=C(C)C.O,291 ± 2
CCC(CC)C(C)(C)O>>CC(C)=O.CCCCC,364 ± 2
CCC(CC)C(C)(C)O>>C.CCC(CC)C(C)=O,368 ± 2
C/N=N\C(=N)O>>C=N/N=C(\N)O,147 ± 2
C/N=N\C(=N)O>>C=NN=C=N.O,270 ± 2
N=C1CC[C@]2(N)N[C@H]12>>N=C1CCC(=N)C1N,205 ± 9
N=C1CC[C@]2(N)N[C@H]12>>N=C1CC=C(N)C1N,243 ± 2
N=C1CC[C@]2(N)N[C@H]12>>N=C1CCC(N)=NC1,266 ± 2
N=C1CC[C@]2(N)N[C@H]12>>N=C1CCC(N)=CN1,276 ± 2
N=C1CC[C@]2(N)N[C@H]12>>N#CCCC1(N)CN1,409 ± 3
CC=C=CC(=O)CO>>C/C=C1\C=C([O-])C[OH+]1,158 ± 1
CC=C=CC(=O)CO>>OC/C(O)=C/C1=CC1,257 ± 1
CC=C=CC(=O)CO>>CC=C=C/C(O)=C\O,297 ± 1
C#C[C@](C)(CC)[C@H](C)CCC>>C=C1[C@H](C)C[C@@H](C)[C@@]1(C)CC,319 ± 9
C#CC1=NC(C)CO1>>C#CC(=O)N=C(C)C,278 ± 2
C#CC1=NC(C)CO1>>C#CC(=N)OCC=C,300 ± 2
C#CC1=NC(C)CO1>>C#CC(=O)/N=C\CC,301 ± 2
C#CC1=NC(C)CO1>>C=C=C1N=C(C)CO1,374 ± 3
C#CC1=NC(C)CO1>>C=C=C1OCC2CN12,378 ± 2
CNC1=CPCC1=N>>CNC12CP1CC2=N,199 ± 9
CNC1=CPCC1=N>>CNC1=C(N)CP=C1,282 ± 2
CNC1=CPCC1=N>>CN/C(C#N)=C/PC,411 ± 2
C[C@]1(/C(Cl)=[O+]\[BH2-][Si@@]2(C)CO2)OC=NO1>>B[Si@]1(C)OC[C@](Cl)([C@@]2(C)OC=NO2)O1,100 ± 4
C[C@]1(/C(Cl)=[O+]\[BH2-][Si@@]2(C)CO2)OC=NO1>>C=C(O/N=C\O)/C(Cl)=[O+]\[BH2-][Si]1(C)CO1,216 ± 4
C=CN(N)/C(F)=C\F>>C=C[N+](=N)[C-](F)CF,202 ± 2
C=CN(N)/C(F)=C\F>>NN1[C@H]2C[C@H](F)[C@]21F,256 ± 3
C=C(C)C(C)(OC[SiH3])SCC>>CC(C)=C(C)OC[SiH3].CC=S,166 ± 3
C=C(C)C(C)(OC[SiH3])SCC>>C=C(C)C(=C)SCC.OC[SiH3],297 ± 3
C=C(C)C(C)(OC[SiH3])SCC>>C=S.CC/C(C)=C(/C)OC[SiH3],373 ± 3
C=C(C)C(C)(OC[SiH3])SCC>>C[C@H]1S[C@](C)(OC[SiH3])C1(C)C,393 ± 3
CB1SC1C=O.CCCSCS>>CCC[S+](CS)[B-]1(C)S/C1=C/O,252 ± 4
CB1SC1C=O.CCCSCS>>CB1CS1.CCCSCSC=O,253 ± 4